Calculated reactions, lowest barriers found (gas phase, no zero-point energy; relative to separate molecules; products apart, ions in contact; closed-shell steps only; machine-learned potential)

{
  "reactant": "C#N.C=CC(=O)CBr",
  "reactions_ev": [
    {
      "product": "BrCC1=CCN=CO1",
      "reaction_energy": -0.7,
      "barrier": 1.18,
      "error": 0.02,
      "type": "[4+2] cycloaddition"
    },
    {
      "product": "BrCC1=CCC=NO1",
      "reaction_energy": 0.64,
      "barrier": 1.59,
      "error": 0.02,
      "type": "[4+2] cycloaddition"
    },
    {
      "product": "C=C/C(=C/Br)OC=N",
      "reaction_energy": 0.06,
      "barrier": 1.73,
      "error": 0.03,
      "type": "addition"
    },
    {
      "product": "N#CC/C=C(/O)CBr",
      "reaction_energy": -0.81,
      "barrier": 2.8,
      "error": 0.03,
      "type": "addition"
    }
  ]
}

{
  "reactant": "C=CC(=O)Cc1ccc(F)cc1.CBC",
  "reactions_ev": [
    {
      "product": "CB(C)C(C)C(=O)Cc1ccc(F)cc1",
      "reaction_energy": -1.63,
      "barrier": 0.19,
      "error": 0.05,
      "type": "addition"
    }
  ]
}

{
  "reactant": "CC(=O)CN=S.OC(Br)Br",
  "reactions_ev": [
    {
      "product": "CC(=O)C[NH+]=S.O=CBr.[Br-]",
      "reaction_energy": -0.26,
      "barrier": 0.44,
      "error": 0.09,
      "type": "loss of bromide"
    }
  ]
}

{
  "reactant": "CC(O)(C#N)C(F)F",
  "reactions_ev": [
    {
      "product": "CC(=O)C(F)F.[C-]#[NH+]",
      "reaction_energy": 1.36,
      "barrier": 3.17,
      "error": 0.02
    },
    {
      "product": "C=C(C#N)C(F)F.O",
      "reaction_energy": 0.62,
      "barrier": 3.29,
      "error": 0.02,
      "type": "loss of water"
    },
    {
      "product": "CC(C#N)=C(F)F.O",
      "reaction_energy": 0.64,
      "barrier": 3.71,
      "error": 0.03,
      "type": "loss of water"
    },
    {
      "product": "C[C@](O)(F)[C@H](F)C#N",
      "reaction_energy": -0.03,
      "barrier": 3.83,
      "error": 0.02
    },
    {
      "product": "CC1(C(F)F)N=C1O",
      "reaction_energy": 1.29,
      "barrier": 3.94,
      "error": 0.09
    }
  ]
}